Computed activation energies (electronic energies, gas phase; relative to separate molecules; closed-shell steps only)

reactant: CC(=O)C(=N)C1(Br)CC1
product: C=C(CBr)C(=N)C(C)=O
barrier: 51.7 ± 2.1 kcal/mol

reactant: CC(=O)C(=N)C1(Br)CC1
product: CC1(O)N=C1C1(Br)CC1
barrier: 51.7 ± 2.1 kcal/mol

reactant: CC(=O)C(=N)C1(Br)CC1
product: Br.CC(=O)C(=N)C1=CC1
barrier: 68.4 ± 2.1 kcal/mol

reactant: CC(=O)C(=N)C1(Br)CC1
product: C=C(O)C(=N)C1(Br)CC1
barrier: 69.0 ± 0.6 kcal/mol

reactant: CC(=O)C(=N)C1(Br)CC1
product: C=CO.N#CC1(Br)CC1
barrier: 82.6 ± 0.6 kcal/mol


reactant: CSC1C=CS1.S=C1SNC1Cl
product: CSC1=C[C@H](S[C@@H]2SN[C@H]2Cl)S1
barrier: 27.2 ± 0.9 kcal/mol


reactant: CC(=C=S)C1=CCC1=O
product: C=CC(=C=O)C(C)=C=S
barrier: 29.8 ± 0.6 kcal/mol

reactant: CC(=C=S)C1=CCC1=O
product: CC1=C2C(=O)CC2C1=S
barrier: 40.6 ± 0.6 kcal/mol

reactant: CC(=C=S)C1=CCC1=O
product: CC1=C=CCC(=O)C1=S
barrier: 66.9 ± 0.7 kcal/mol

reactant: CC(=C=S)C1=CCC1=O
product: C[C@]12C(=S)OC3=C1[C@H]2C3
barrier: 74.0 ± 0.7 kcal/mol

reactant: CC(=C=S)C1=CCC1=O
product: C/C(C=S)=C1\C=CC1=O
barrier: 87.6 ± 0.6 kcal/mol

reactant: CC(=C=S)C1=CCC1=O
product: CC(=C=S)C1=CC=C1O
barrier: 94.2 ± 0.7 kcal/mol

reactant: CC(=C=S)C1=CCC1=O
product: C=C(C#[S+])C1=CCC1[O-]
barrier: 96.0 ± 2.1 kcal/mol


reactant: C=C1C(CC)CC(=O)P1N
product: CCC1CC(=O)P(=N)=C1C
barrier: 57.1 ± 0.7 kcal/mol

reactant: C=C1C(CC)CC(=O)P1N
product: C=C(O)P(N)C(=C)/C=C\C
barrier: 70.8 ± 0.7 kcal/mol

reactant: C=C1C(CC)CC(=O)P1N
product: C=C1C(CC)C=C(O)P1N
barrier: 76.5 ± 0.7 kcal/mol

reactant: C=C1C(CC)CC(=O)P1N
product: CCC(C=C=O)/C(C)=P/N
barrier: 81.2 ± 0.7 kcal/mol


reactant: CN(C)CC(N)(N)C=O
product: CN(C)CC(O)C(=N)N
barrier: 41.1 ± 0.6 kcal/mol

reactant: CN(C)CC(N)(N)C=O
product: CN(C)CC(=N)C=O.N
barrier: 52.7 ± 0.6 kcal/mol

reactant: CN(C)CC(N)(N)C=O
product: CN(C)CC(N)([NH3+])[C-]=O
barrier: 58.1 ± 0.6 kcal/mol

reactant: CN(C)CC(N)(N)C=O
product: C=O.CN(C)C=C(N)N
barrier: 59.8 ± 0.6 kcal/mol

reactant: CN(C)CC(N)(N)C=O
product: CN(C)CC(=N)N.[C-]#[O+].[H][H]
barrier: 71.8 ± 0.7 kcal/mol

reactant: CN(C)CC(N)(N)C=O
product: CNCC(N)(C=O)NC
barrier: 90.1 ± 0.6 kcal/mol


reactant: COCC1(C)NCCN1
product: C=C(COC)NCCN
barrier: 66.8 ± 0.6 kcal/mol

reactant: COCC1(C)NCCN1
product: COC/C(C)=N/CCN
barrier: 72.0 ± 0.6 kcal/mol

reactant: COCC1(C)NCCN1
product: CCC1(OC)NCCN1
barrier: 82.7 ± 0.6 kcal/mol

reactant: COCC1(C)NCCN1
product: C=NC(C)(COC)NC
barrier: 103.9 ± 0.6 kcal/mol

reactant: COCC1(C)NCCN1
product: COCC1CNCCN1
barrier: 112.2 ± 0.6 kcal/mol


reactant: CC(S)=C=C1CCOC1=S
product: CC(=S)/C=C1/CCOC1=S
barrier: 39.7 ± 0.7 kcal/mol

reactant: CC(S)=C=C1CCOC1=S
product: CC(=S)C1=C2CCOC21S
barrier: 49.5 ± 0.7 kcal/mol

reactant: CC(S)=C=C1CCOC1=S
product: CC1=C(C2CCOC2=S)S1
barrier: 57.4 ± 0.7 kcal/mol

reactant: CC(S)=C=C1CCOC1=S
product: CCOC(=S)C#CC(C)=S
barrier: 78.5 ± 0.7 kcal/mol

reactant: CC(S)=C=C1CCOC1=S
product: C/C(S)=C/C(=C=S)CC=O
barrier: 80.6 ± 0.7 kcal/mol

reactant: CC(S)=C=C1CCOC1=S
product: CC(S)=C=C(C=S)CC=O
barrier: 84.9 ± 0.7 kcal/mol

reactant: CC(S)=C=C1CCOC1=S
product: C/C(S)=C\C(=C=S)CC=O
barrier: 89.7 ± 0.7 kcal/mol


reactant: SCN1COC1
product: [S-]C[NH+]1COC1
barrier: 33.1 ± 0.4 kcal/mol

reactant: SCN1COC1
product: C=NCS.C=O
barrier: 39.0 ± 0.4 kcal/mol

reactant: SCN1COC1
product: S=CN1COC1.[H][H]
barrier: 82.5 ± 0.4 kcal/mol